Computed reactions and barriers (gas phase, no zero-point energy; relative to separate molecules; machine-learned potential, ±0.8 kcal/mol)

CN1N=C1C[OH:3].F[C@H]1[C@H:1](F)[O:2]1>>CN1N=C1C[O:3][C@@H:1](F)[C@H](F)[OH:2]
broken C1–O2, O3–H4; formed C1–O3, O2–H4
activation energy 40.3 kcal/mol; energy change -35.3 kcal/mol